Computed reactions, easiest found (electronic energies, gas phase; products apart; closed-shell steps only)

**CC(C=S)(CO)CC=N**
- C[C@]1(C=S)CO[C@H](N)C1: energy change -7.5 ± 0.6 kcal/mol; Ea = 50.1 ± 0.6 kcal/mol
- C[C@]1(C=S)CO[C@@H](N)C1: energy change -7.7 ± 0.6 kcal/mol; Ea = 51.3 ± 0.6 kcal/mol
- C/C(C=S)=C/O.C=CN: energy change 12.8 ± 0.6 kcal/mol; Ea = 59.2 ± 0.6 kcal/mol
- C[C@]1(CC=N)CS[C@@H]1O: energy change -2.2 ± 0.6 kcal/mol; Ea = 63.3 ± 0.6 kcal/mol
- CC1(CC=N)COSC1: energy change 4.9 ± 0.6 kcal/mol; Ea = 78.1 ± 0.6 kcal/mol
- C#N.CC(C)(C=S)CO: energy change 9.9 ± 0.6 kcal/mol; Ea = 105.8 ± 0.7 kcal/mol  (loss of hydrogen cyanide)


**COCC1(C)CCC1=O**
- C=C(C)COC.C=C=O: energy change 26.2 ± 0.4 kcal/mol; Ea = 55.3 ± 0.4 kcal/mol  (retro-[2+2] cycloaddition)
- CO/C=C(\C)CCC=O: energy change 2.3 ± 0.4 kcal/mol; Ea = 69.2 ± 0.4 kcal/mol
- COC[C@]1(C)C[C@@H]1C=O: energy change 6.6 ± 0.4 kcal/mol; Ea = 76.6 ± 0.4 kcal/mol
- COCC(C)CC=C=O: energy change 4.1 ± 0.4 kcal/mol; Ea = 82.0 ± 0.4 kcal/mol
- COCC1(C)CC=C1O: energy change 16.3 ± 0.4 kcal/mol; Ea = 82.4 ± 0.4 kcal/mol
- CC1CCC(=O)COC1: energy change -19.6 ± 0.4 kcal/mol; Ea = 84.5 ± 0.4 kcal/mol


**CCCC(C)(O)SS**
- CCCC(C)=O.SS: energy change 12.8 ± 0.6 kcal/mol; Ea = 47.2 ± 0.6 kcal/mol
- C=C(O)CCC.SS: energy change 24.2 ± 0.6 kcal/mol; Ea = 54.4 ± 0.6 kcal/mol
- C=C(CCC)SS.O: energy change 16.5 ± 0.6 kcal/mol; Ea = 72.5 ± 0.6 kcal/mol  (loss of water)
- CCC(C)(O)CSS: energy change 2.3 ± 0.6 kcal/mol; Ea = 73.2 ± 0.6 kcal/mol
- CCCC(C)=S.OS: energy change 39.1 ± 0.6 kcal/mol; Ea = 81.7 ± 2.1 kcal/mol
- CC(=O)SS.CCC: energy change 7.8 ± 0.6 kcal/mol; Ea = 86.8 ± 0.6 kcal/mol
- C.CCCC(=O)SS: energy change 4.9 ± 0.6 kcal/mol; Ea = 87.5 ± 0.6 kcal/mol  (loss of methane)